[1,5] hydrogen shift, calculated barrier (gas phase, electronic energies; closed-shell steps only; from a machine-learned potential)

(barrier; kJ/mol)
C=C=C(F)C1=C(O)CCC1=O | C=CC(F)=C1C(=O)CCC1=O | 81 ± 3
C=CC(O)=C1CC1 | C/C=C(/O)C1=CC1 | 217 ± 2
C=C1CCNC(S)=C1C | CC1=C(C)C(S)=NCC1 | 285 ± 3
C/C=C/C1=CCC(=N)O1 | C=C/C=C1\CCC(=N)O1 | 310 ± 3
CN=C=C=C(F)/C=C\OC | C=NC#CC(F)/C=C\OC | 322 ± 3
COC(Nc1cccs1)C(=O)O | COC(/N=C1\C=CCS1)C(=O)O | 444 ± 4